Calculated barriers (electronic energies, gas phase; relative to separate molecules; closed-shell steps only)

reactant: CSC(F)=C=C(Cl)SC
product: C=S.CSC(F)C#CCl
barrier: 228 ± 3 kJ/mol

reactant: CSC(F)=C=C(Cl)SC
product: CSC#CC(F)(Cl)SC
barrier: 237 ± 3 kJ/mol

reactant: CSC(F)=C=C(Cl)SC
product: C=S.CSC(Cl)C#CF
barrier: 254 ± 3 kJ/mol

reactant: CSC(F)=C=C(Cl)SC
product: CS/C(Cl)=C(/C)C(F)=S
barrier: 275 ± 3 kJ/mol

reactant: CSC(F)=C=C(Cl)SC
product: CS/C(F)=C(/C)C(=S)Cl
barrier: 286 ± 3 kJ/mol

reactant: CSC(F)=C=C(Cl)SC
product: CS/C(F)=C(\C)C(=S)Cl
barrier: 286 ± 3 kJ/mol


reactant: C[BH-](C)N(C)[N+]#N
product: CNB(C)C.N#N
barrier: 79 ± 2 kJ/mol

reactant: C[BH-](C)N(C)[N+]#N
product: CBN(C)/N=N\C
barrier: 136 ± 2 kJ/mol

reactant: C[BH-](C)N(C)[N+]#N
product: CB(C)N(C)[NH+]=[N-]
barrier: 140 ± 2 kJ/mol

reactant: C[BH-](C)N(C)[N+]#N
product: CB(C)N(C)N=N
barrier: 150 ± 2 kJ/mol

reactant: C[BH-](C)N(C)[N+]#N
product: CBN(C)[N+](C)=[N-]
barrier: 194 ± 2 kJ/mol

reactant: C[BH-](C)N(C)[N+]#N
product: C=[N+](N=N)[BH-](C)C
barrier: 245 ± 2 kJ/mol


reactant: COC1=CSN1C=O
product: CO/C(C=S)=N\C=O
barrier: 119 ± 9 kJ/mol

reactant: COC1=CSN1C=O
product: CO/C(C=S)=N/C=O
barrier: 147 ± 9 kJ/mol


reactant: O=C1CSC1(Br)N=S
product: O=C(Br)C[S+]=C=N[S-]
barrier: 102 ± 9 kJ/mol

reactant: O=C1CSC1(Br)N=S
product: O=C1CSSN=C1Br
barrier: 112 ± 9 kJ/mol

reactant: O=C1CSC1(Br)N=S
product: O=C1CSC(Br)=NS1
barrier: 122 ± 9 kJ/mol

reactant: O=C1CSC1(Br)N=S
product: [O-]C1=CSC1(Br)N=[SH+]
barrier: 145 ± 9 kJ/mol


reactant: C=C=C(/N=N\C=O)[SiH](F)F
product: C=C1C([SiH](F)F)=NN1C=O
barrier: 110 ± 3 kJ/mol

reactant: C=C=C(/N=N\C=O)[SiH](F)F
product: C=C=C1NN=CO[Si]1(F)F
barrier: 159 ± 3 kJ/mol


reactant: CNN/C=N/O.O=C(Cl)SC=S
product: CN(N/C=N/O)C(=O)SC=S.Cl
barrier: 58 ± 4 kJ/mol

reactant: CNN/C=N/O.O=C(Cl)SC=S
product: CNN/C=N/OC(S)SC(=O)Cl
barrier: 106 ± 4 kJ/mol

reactant: CNN/C=N/O.O=C(Cl)SC=S
product: CNNC(N=O)SCSC(=O)Cl
barrier: 117 ± 4 kJ/mol

reactant: CNN/C=N/O.O=C(Cl)SC=S
product: CN(N/C=N/O)C(O)(Cl)SC=S
barrier: 128 ± 4 kJ/mol

reactant: CNN/C=N/O.O=C(Cl)SC=S
product: CNN[C@@H](N=O)[C@H](S)SC(=O)Cl
barrier: 132 ± 4 kJ/mol

reactant: CNN/C=N/O.O=C(Cl)SC=S
product: CNN/C=N/OC(O)(Cl)SC=S
barrier: 167 ± 4 kJ/mol

reactant: CNN/C=N/O.O=C(Cl)SC=S
product: CNN(/C=N/O)C(O)(Cl)SC=S
barrier: 174 ± 4 kJ/mol

reactant: CNN/C=N/O.O=C(Cl)SC=S
product: CNN[C@@H](N=O)[C@@](O)(Cl)SC=S
barrier: 194 ± 4 kJ/mol


reactant: CC(=O)C1(C)CC=C(C)O1
product: CC(=O)[C@@H]1C[C@@]1(C)C(C)=O
barrier: 233 ± 9 kJ/mol

reactant: CC(=O)C1(C)CC=C(C)O1
product: C=CC1(C)OC(C)=C(C)O1
barrier: 267 ± 2 kJ/mol

reactant: CC(=O)C1(C)CC=C(C)O1
product: C=C(O)C1(C)CC=C(C)O1
barrier: 295 ± 2 kJ/mol

reactant: CC(=O)C1(C)CC=C(C)O1
product: C=C(CCC(C)=O)C(C)=O
barrier: 313 ± 2 kJ/mol


reactant: CC(O)C1(C=O)C=C1
product: CC=O.O=CC1=CC1
barrier: 213 ± 1 kJ/mol

reactant: CC(O)C1(C=O)C=C1
product: CC=O.OC=C1C=C1
barrier: 213 ± 2 kJ/mol

reactant: CC(O)C1(C=O)C=C1
product: CC(O)C1=CC1.[C-]#[O+]
barrier: 223 ± 1 kJ/mol

reactant: CC(O)C1(C=O)C=C1
product: C[C@@H]1O[C@H]2C[C@@]12C=O
barrier: 262 ± 1 kJ/mol

reactant: CC(O)C1(C=O)C=C1
product: C=CC1(C=O)C=C1.O
barrier: 291 ± 1 kJ/mol

reactant: CC(O)C1(C=O)C=C1
product: C.O=CC1(C=O)C=C1
barrier: 372 ± 1 kJ/mol

reactant: CC(O)C1(C=O)C=C1
product: CC=O.O=CC1C=C1
barrier: 380 ± 1 kJ/mol